Lowest calculated barriers found (gas phase, no zero-point energy; products apart)

product, barrier, reaction energy (kcal/mol)

From O=P(O)(O)OCC(O)Cc1ccccc1
OP1(O)(O)OCC(Cc2ccccc2)O1	25.3 ± 1.1	7.9 ± 1.1
C=C(O)Cc1ccccc1.O=P(O)(O)O	54.9 ± 1.1	13.9 ± 1.1

From CC(N)(C=O)CC(=O)O
C[C@]1(N)CC(=O)O[C@H]1O	49.5 ± 0.6	-4.0 ± 0.6
C=C(O)O.CC(=N)C=O	50.3 ± 0.7	44.6 ± 0.6
C[C@]1(N)CC(=O)O[C@@H]1O	51.8 ± 0.6	-2.8 ± 0.6
C[C@]1(N)C=C(O)O[C@H]1O	53.6 ± 0.7	17.4 ± 0.6
CC(N)(C=O)C=C(O)O	77.1 ± 0.6	22.0 ± 0.6  ([1,3] hydrogen shift)
CC(C)(N)C=O.O=C=O	80.9 ± 0.6	-4.3 ± 0.6  (loss of carbon dioxide)
CC(N)(C=O)C=C=O.O	82.8 ± 0.6	40.5 ± 0.6  (loss of water)
CC(=N)C=O.CC(=O)O	104.9 ± 0.7	17.7 ± 0.6  (loss of acetic acid)

From CN(C)C(CO)OP(=O)(O)O
CN(C)C1COP(O)(O)(O)O1	24.8 ± 0.8	9.3 ± 0.8
CN(C)C(CO)OP(=O)([O-])[OH2+]	46.2 ± 0.8	31.4 ± 0.8  ([1,3] hydrogen shift)
CN(C)C(O)COP(=O)(O)O	67.5 ± 0.8	-1.5 ± 0.8
C=C(OP(=O)(O)O)N(C)C.O	80.4 ± 0.8	14.0 ± 0.8  (loss of water)

From O=P(O)(O)OC([SiH3])CO
OP1(O)(O)OCC([SiH3])O1	26.2 ± 0.6	8.8 ± 0.6
OCC1O[PH](O)(O)O[SiH2]1	39.2 ± 0.7	11.9 ± 0.6
OCC1OP1(O)(O)O[SiH3]	41.0 ± 0.6	21.2 ± 0.6
O/C=C/[SiH3].O=P(O)(O)O	47.2 ± 0.6	8.1 ± 0.6
C=C([SiH3])OP(=O)(O)O.O	64.0 ± 0.6	13.2 ± 0.6  (loss of water)

From CO[C@H]1NC(Br)=N[C@H]1C
CC1C=NC(Br)=N1.CO	51.9 ± 0.6	17.2 ± 0.6  (loss of methanol)
CC(C=O)N(C)C(=N)Br	82.4 ± 0.6	1.3 ± 0.6
C.COC1C=NC(Br)=N1	86.8 ± 0.6	24.5 ± 0.6  (loss of methane)
CO[C@@H]1[C@H](C)N2[C@@H](Br)N12	89.7 ± 2.1	60.3 ± 0.6
CC/N=C(Br)\N=C/OC	108.0 ± 0.6	14.5 ± 0.6

From C=C=C1O[C@H]([C@@H](C)OC)N1S
C=C=C=NS.COC(C)C=O	45.0 ± 0.8	7.9 ± 0.8  (retro-[2+2] cycloaddition)

From CC(C)=C(C)C1CBC1(C)C
BCC(C(=C)C)C(C)=C(C)C	19.6 ± 0.8	0.9 ± 0.8

From C=C(CS)C(C)(C)CC
CCC(C)(C)C1(C)CS1	49.7 ± 0.6	-6.0 ± 0.6
C=C.CC(C)=C(C)CS	56.8 ± 0.6	22.9 ± 0.7  (loss of ethylene)
C=CC(C)(C)CC.C=S	57.7 ± 2.1	26.5 ± 0.6
C[C@H]1C(C)(C)[C@@]1(C)CS	78.6 ± 2.1	4.0 ± 0.6